Easiest reactions found, calculated (gas phase, electronic energies; relative to separate molecules; products apart, ions in contact; closed-shell steps only; from a machine-learned potential)

reactant: O=C1S[C@@](F)(P)N[C@H]1C=S
product: O=C(S)C(C=S)/N=C(\F)P
reaction energy: 0.49 ± 0.03 eV
barrier: 1.76 ± 0.03 eV

reactant: C=C/C(C)=C(/OC)SN
product: COC(=S)/C(C)=C\CN
reaction energy: -0.73 ± 0.03 eV
barrier: 2.30 ± 0.09 eV

reactant: C=C/C(C)=C(/OC)SN
product: CC/C=C(/C)C(=O)SN
reaction energy: -1.25 ± 0.03 eV
barrier: 2.65 ± 0.09 eV

reactant: CC(=N)C(C)C.FC1(Cl)O[SiH2]1
product: C/C(=[NH+]/[SiH]=C(/[O-])F)C(C)C.Cl
reaction energy: -0.89 ± 0.03 eV
barrier: 1.86 ± 0.03 eV

reactant: COC(N)OC(Br)=C=C(C)C
product: CC(C)=CC(=O)Br.COC=N
reaction energy: -1.14 ± 0.03 eV
barrier: 0.70 ± 0.03 eV

reactant: COC(N)OC(Br)=C=C(C)C
product: COC(N)C(C(=O)Br)=C(C)C
reaction energy: -1.45 ± 0.03 eV
barrier: 1.17 ± 0.04 eV

reactant: COC(N)OC(Br)=C=C(C)C
product: CC(C)=C=C(Br)OC=N.CO
reaction energy: 0.73 ± 0.03 eV
barrier: 2.48 ± 0.03 eV

reactant: C[SiH2]C(C)C(C)=C=C(N)F
product: C[SiH2]C(C)C(C)=C=C=N.F
reaction energy: 0.59 ± 0.03 eV
barrier: 1.92 ± 0.03 eV

reactant: C[SiH2]C(C)C(C)=C=C(N)F
product: C[SiH2]C(C)/C(C)=C/C(=N)F
reaction energy: -1.13 ± 0.03 eV
barrier: 2.09 ± 0.03 eV

reactant: C[SiH2]C(C)C(C)=C=C(N)F
product: C[SiH2]C(C)/C(C)=C\C(=N)F
reaction energy: -1.12 ± 0.03 eV
barrier: 2.15 ± 0.03 eV

reactant: C[SiH2]C(C)C(C)=C=C(N)F
product: C=C[SiH2]C.CC#CC(N)F
reaction energy: 1.01 ± 0.03 eV
barrier: 2.53 ± 0.03 eV

reactant: C[SiH2]C(C)C(C)=C=C(N)F
product: CC#CC(=N)F.CC[SiH2]C
reaction energy: 0.61 ± 0.03 eV
barrier: 3.26 ± 0.03 eV

reactant: C[SiH2]C(C)C(C)=C=C(N)F
product: C.C[SiH2]C(C)C#CC(=N)F
reaction energy: 0.44 ± 0.03 eV
barrier: 3.30 ± 0.03 eV

reactant: O=C1C=CC([O-])(C[N+](=O)[O-])C=C1c1ccco1
product: O=C1C=CC2(C=C1c1ccco1)CO2.O=N[O-]
reaction energy: 0.23 ± 0.05 eV
barrier: 0.98 ± 0.05 eV

reactant: C=C(S)C(C)F.ClC1CP1
product: C[C@@H](F)[C@@H](S)CP1C[C@H]1Cl
reaction energy: -1.12 ± 0.03 eV
barrier: 1.86 ± 0.03 eV

reactant: C=C(S)C(C)F.ClC1CP1
product: C=C(SP[C@@H](C)Cl)[C@@H](C)F
reaction energy: -1.59 ± 0.03 eV
barrier: 1.95 ± 0.03 eV

reactant: C=C(S)C(C)F.ClC1CP1
product: C[C@@H](F)[C@@]1(S)CP[C@H](Cl)C1
reaction energy: -1.85 ± 0.03 eV
barrier: 2.20 ± 0.10 eV

reactant: C=C1[C@@H](N)[C@@H]1C=N
product: C=C(C=[NH2+])/C=C\[NH-]
reaction energy: 0.67 ± 0.09 eV
barrier: 1.01 ± 0.09 eV

reactant: C=C1[C@@H](N)[C@@H]1C=N
product: C#N.CC1=CC1N
reaction energy: 0.84 ± 0.02 eV
barrier: 2.25 ± 0.02 eV

reactant: C=C1[C@@H](N)[C@@H]1C=N
product: C=C(C=N)/C=C/N
reaction energy: -1.18 ± 0.02 eV
barrier: 2.27 ± 0.02 eV

reactant: C=C1[C@@H](N)[C@@H]1C=N
product: C#CC(N)/C=C/N
reaction energy: -0.03 ± 0.02 eV
barrier: 2.47 ± 0.02 eV

reactant: C=C1[C@@H](N)[C@@H]1C=N
product: C=CC(C=N)C=N
reaction energy: -0.83 ± 0.02 eV
barrier: 2.98 ± 0.03 eV

reactant: CC1C=NCC1=S
product: CC1=C(S)CN=C1
reaction energy: -0.19 ± 0.02 eV
barrier: 1.97 ± 0.02 eV

reactant: CC1C=NCC1=S
product: C[C@@H]1C=[N+]=C[C@@H]1[S-]
reaction energy: 2.04 ± 0.09 eV
barrier: 2.14 ± 0.02 eV

reactant: CC1C=NCC1=S
product: CC1C=NC=C1S
reaction energy: 0.05 ± 0.02 eV
barrier: 2.16 ± 0.02 eV

reactant: CC1C=NCC1=S
product: [C-]#[N+]CC(=S)CC
reaction energy: 0.85 ± 0.02 eV
barrier: 3.27 ± 0.09 eV

reactant: C/C(O)=C\[C@@H](C)[C@@H](C)S
product: C[C@@H]1C[C@](C)(O)S[C@@H]1C
reaction energy: -0.76 ± 0.03 eV
barrier: 2.28 ± 0.03 eV

reactant: C/C(O)=C\[C@@H](C)[C@@H](C)S
product: CC/C=C(\C)O.CC=S
reaction energy: 1.00 ± 0.03 eV
barrier: 3.27 ± 0.03 eV

reactant: C/C(O)=C\[C@@H](C)[C@@H](C)S
product: CC#C[C@@H](C)[C@@H](C)S.O
reaction energy: 1.13 ± 0.03 eV
barrier: 3.53 ± 0.03 eV

reactant: C/C(O)=C\[C@@H](C)[C@@H](C)S
product: C=C=C[C@@H](C)[C@@H](C)S.O
reaction energy: 1.29 ± 0.03 eV
barrier: 3.63 ± 0.03 eV

reactant: C/C(O)=C\[C@@H](C)[C@@H](C)S
product: C.C[C@H](C=C=O)[C@@H](C)S
reaction energy: 0.66 ± 0.03 eV
barrier: 3.98 ± 0.03 eV

reactant: C/C(O)=C\[C@@H](C)[C@@H](C)S
product: C.C/C(O)=C\C(C)C=S
reaction energy: 0.82 ± 0.03 eV
barrier: 3.99 ± 0.09 eV

reactant: C=CCC1=CS1.N#CC(N)Cl
product: C=CCC1(N=C=C(N)Cl)CS1
reaction energy: -1.04 ± 0.03 eV
barrier: 1.18 ± 0.03 eV

reactant: C=C1[C@@H]2[C@@H](C)[C@H]12.CC(S)(S)CN
product: C[C@H]1[C@@H]2[C@@H](CNCC(C)(S)S)[C@H]12
reaction energy: -0.93 ± 0.04 eV
barrier: 3.94 ± 0.04 eV